Retro-[4+2] cycloaddition, calculated (electronic energies, gas phase; closed-shell steps only)

barrier in kcal/mol
CC1=CN(C)CCC1>>C=C.C=C(C)/C=N/C  61.8 ± 0.6
CC1(P)CC=C=CO1>>C#CC=C.CC(=O)P  35.4 ± 0.6
COC1(O)C=C=C(N)CO1>>C#CC(=C)N.COC(=O)O  34.7 ± 0.7
C=C(C)[SiH]1CSC(O)=C=C1C>>C=[SiH]C(=C)C.CC#CC(O)=S  48.1 ± 0.8
CC1=NCOC(=O)O1>>C=NC(C)=O.O=C=O  26.6 ± 0.6
CCN1CCC=C(Br)O1>>C=CC(=O)Br.C=NCC  19.6 ± 0.6
O=CC1=CNCCN1>>C=C.N=CC(=N)C=O  65.5 ± 0.6
CC1=C(C)OC(O)SC1>>C=C(C)C(C)=O.OC=S  33.4 ± 0.6
OC1=C=C(F)CCC1>>C=C.C=C(F)C#CO  61.7 ± 0.6
CCC1=C=NC(F)(Cl)CO1>>C=C(F)Cl.CCC(=O)C#N  28.6 ± 0.7
N[C@H]1OC=C=C[C@@H]1Cl>>C#C/C=C\Cl.NC=O  35.2 ± 0.6
S=N[C@]12C=C(Cl)[C@H](CO1)C2>>C=O.S=NC1=CC(Cl)=CC1  27.4 ± 2.1